Calculated barriers (gas phase, electronic energies; closed-shell steps only; from a machine-learned potential)

reaction, barrier (kJ/mol)
CCC(=C=NC)NC -> CCC(/C=N/C)=N\C | 178 ± 2
CCC(=C=NC)NC -> CCC(/C=N\C)=N\C | 238 ± 2
C=NC(O)(O)C(C)(Cl)OC -> C=NC(C)(OC)C(=O)O.Cl | 188 ± 3
C=NC(O)(O)C(C)(Cl)OC -> C=NC(=O)C(C)(Cl)OC.O | 189 ± 3
C=NC(O)(O)C(C)(Cl)OC -> C=C(Cl)OC.CN=C(O)O | 240 ± 3
C=NC(O)(O)C(C)(Cl)OC -> C=NC(O)(O)C(C)=O.CCl | 333 ± 3
C=NC(O)(O)C(C)(Cl)OC -> C=NC(=O)O.COC(C)Cl | 357 ± 3
CS[C@@]1(O)C[C@](C)(N=N)N1 -> CSC(=O)CC(C)(N)N=N | 175 ± 3
CS[C@@]1(O)C[C@](C)(N=N)N1 -> CSC(=O)NC(C)(C)N=N | 357 ± 3
CSC1CCN(C)O1 -> C=NCCC(O)SC | 233 ± 2
C=C(F)/C(N)=N\S -> C/C(F)=C(/N)N=S | 122 ± 2
C=C(F)/C(N)=N\S -> C=C(F)C(=N)NS | 189 ± 2
C=C(F)/C(N)=N\S -> C=C(F)/C(N)=[NH+]\[S-] | 194 ± 2
C=C(F)/C(N)=N\S -> C=C=C(N)N=S.F | 257 ± 2
C=C(F)/C(N)=N\S -> NC1=C(F)CN1S | 263 ± 2
C=C/C=C(\S)C(=O)COC -> C=CC1S/C1=C(\O)COC | 161 ± 9
C=C/C=C(\S)C(=O)COC -> COCC(=O)C(=S)C1CC1 | 231 ± 9
C=C/C=C(\S)C(=O)COC -> C/C=C/C(=S)C(=O)COC | 232 ± 3
C=C/C=C(\S)C(=O)COC -> C=C/C=C(\S)C(=C)O.C=O | 261 ± 3
C=C/C=C(\S)C(=O)COC -> C=C/C=C1\SC1=O.COC | 285 ± 3
C=C/C=C(\S)C(=O)COC -> C/C=C/C(=S)/C(O)=C/OC | 345 ± 3
C=C(O)C(C=N)(CC)CC -> CCC(C=N)(CC)C(C)=O | 165 ± 3
C=C(O)C(C=N)(CC)CC -> CCC(CC)=C(C)O.[C-]#[NH+] | 273 ± 3
C=C(O)C(C=N)(CC)CC -> C#CC(C=N)(CC)CC.O | 368 ± 3
C=C(O)C(C=N)(CC)CC -> C=C=O.CCC(C=N)CC | 389 ± 3
C=C/C=C(/C=O)C(N)=O -> NC1=C(C=O)C=CCO1 | 95 ± 3
C=C/C=C(/C=O)C(N)=O -> O=CC1=C([O-])[NH2+]CC=C1 | 189 ± 3
C=C/C=C(/C=O)C(N)=O -> N[C@@]12CC=C[C@]1(C=O)O2 | 281 ± 3
C=C/C=C(/C=O)C(N)=O -> C=C1CC(C=O)=C(N)O1 | 321 ± 3
C=C/C=C(/C=O)C(N)=O -> NC(=O)/C(=C/O)C1C=C1 | 359 ± 3
C=C/C=C(/C=O)C(N)=O -> N=C1OCCC=C1C=O | 361 ± 3